Loss of methane, calculated (gas phase, electronic energies; closed-shell steps only; ±0.03 eV)

(barrier; eV)
CCC1C=CC(C)(C)NC1>>C.CCC1C=CC(C)=NC1  4.22
CCC1=C(O)C(C#N)C1>>C.C=C1CC(C#N)C1=O  3.18
C[C@@H](O)[C@H](CCF)N(C)CO>>C.CN(CO)C(C=O)CCF  4.23
CCC1=C(O)OCC1Cl>>C.C=C1C(=O)OCC1Cl  2.88
CC(=O)NCC(=O)OC(C)C>>C.CC(C)OC(=O)CN=C=O  3.86
CC(C)(CCO)NS>>C.C/C(CCO)=N\S  3.26
COC(C)([O-])C/C=C\C#N>>C.CO/C([O-])=C/C=C\C#N  2.56